Loss of hydrogen bromide, calculated barrier and reaction energy (gas phase, electronic energies; products apart; closed-shell steps only; from a machine-learned potential)

barrier, reaction energy in kJ/mol
CC(Br)/C=C(\O)Br | Br.C/C=C/C(=O)Br | 58 ± 2 | 0 ± 2
C[SiH2]N(N)C(C)(C)C(=O)Br | Br.C[SiH2]N1NC(=O)C1(C)C | 99 ± 3 | 69 ± 3
C=NOC(O)(Br)CC | Br.C=NO/C(O)=C\C | 115 ± 2 | 105 ± 2
C#CC[C@]1(Br)OC[C@@H]1CC | Br.C#C/C=C1\OCC1CC | 138 ± 3 | 73 ± 3
NCCOCN(O)Br | Br.NCCOCN=O | 151 ± 9 | 21 ± 2
CB[C@](C)(Br)[C@](C)(C=O)CCl | Br.C=C(BC)C(C)(C=O)CCl | 171 ± 3 | 90 ± 3
CP1C[C@]12C[C@@]2(S)Br | Br.CP1CC12CC2=S | 179 ± 2 | 90 ± 3
CC(Br)/C=C(\O)Br | Br.CC(Br)C=C=O | 200 ± 2 | 47 ± 2
NOC([SiH3])/C(Br)=N/C(F)(F)Cl | Br.NOC([SiH3])=C=NC(F)(F)Cl | 221 ± 3 | 122 ± 3
CC(Br)(C=O)CO | Br.C/C(C=O)=C\O | 231 ± 2 | 52 ± 2
CC[C@H](CBr)[C@](C)(N)Cl | Br.C=C(CC)C(C)(N)Cl | 238 ± 3 | 83 ± 3
C=C(Br)C(CC)O/C=C(/C)O | Br.C=C=C(CC)O/C=C(/C)O | 307 ± 3 | 124 ± 3